Calculated reactions (electronic energies, gas phase; reactants and products apart; closed-shell steps only; from a machine-learned potential)

C[C@H]1C[C@H:2]([F:3])[CH2:1]1 → CC1C[CH:2]=[CH:1]1.[FH:3] (loss of hydrogen fluoride): broken C1–H4, C2–F3; formed F3–H4; activation energy 65 ± 1 kcal/mol, ΔE +19 ± 1 kcal/mol

C[C@H:1]1[CH2:2][C@H:3](F)[CH2:4]1 → C[CH:1]=[CH2:2].F[CH:3]=[CH2:4] (retro-[2+2] cycloaddition): broken C1–C4, C2–C3; activation energy 68 ± 2 kcal/mol, ΔE +24 ± 1 kcal/mol

C[C@H:1]1C[C@H:3](F)[CH2:2]1 → C[CH2:1]C[C:3](F)=[CH2:2] (rearrangement): broken C1–C2, C3–H4; formed C1–H4; activation energy 83 ± 2 kcal/mol, ΔE -5 ± 1 kcal/mol

N[C:1]1=C([NH2:2])NC1.O=C1N(S)[CH:4]=[CH:3]1 → N[C@@:1]1([C@H:3]2C(=O)N(S)[CH2:4]2)CNC1=[NH:2] (addition): broken N2–H5; formed C1–C3, H5–C4; activation energy 20 ± 1 kcal/mol, ΔE -60 ± 1 kcal/mol

CC(OC#[C:2]C#CBr)=[O:1] → Cc1[o+][c-][c:2](C#CBr)[o:1]1 (ring closure (ring of 5)): formed O1–C2; activation energy 30 ± 1 kcal/mol, ΔE +25 ± 1 kcal/mol

O=[C:2]([CH3:1])[O:3]C#[C:4]C#CBr → BrC#C[CH:4]=C=[O:3].O=[C:2]=[CH2:1] (loss of ketene): broken C1–H5, C2–O3; formed C4–H5; activation energy 41 ± 1 kcal/mol, ΔE +6 ± 1 kcal/mol

CC(=O)O[C:1]#CC#[C:2]Br → CC(=O)O[C:1]1=C=C=[C:2]1Br (ring closure (ring of 4)): formed C1–C2; activation energy 88 ± 1 kcal/mol, ΔE +54 ± 1 kcal/mol

CC1P[CH2:4]C1=[CH2:3].CSC(N)[CH:2]=[CH2:1] → CS[C@@H](N)[C@H:2]([CH3:1])[CH2:3]C1=[CH:4]P[C@@H]1C (addition): broken C4–H5; formed C1–H5, C2–C3; activation energy 37 ± 1 kcal/mol, ΔE -26 ± 1 kcal/mol

C1=NC(=[O:3])[NH:4]C1.C1NC1O[CH:2]=[NH:1] → C1=NC([O:3][C@@H:2](O[C@@H]2CN2)[NH2:1])=[N:4]C1 (addition): broken N4–H5; formed N1–H5, C2–O3; activation energy 15 ± 1 kcal/mol, ΔE -2 ± 1 kcal/mol

CCC(P)=[NH:4].S=C[CH:1]1[NH:2][S:3]1 → CC/C(P)=[NH+:4]\[S-:3].S=C[CH:1]=[NH:2] (exchange): broken C1–S3, N2–S3; formed S3–N4; activation energy 12 ± 1 kcal/mol, ΔE -6 ± 1 kcal/mol

C(=[S:1])[CH:2]1NS1.CC[C:3](P)=[NH:4] → CC[C:3](P)([S:1]/C=[C:2]1\NS1)[NH2:4] (addition): broken C2–H5; formed S1–C3, H5–N4; activation energy 25 ± 1 kcal/mol, ΔE -10 ± 1 kcal/mol

C[CH2:3]C(P)=[NH:4].N1SC1[CH:2]=[S:1] → C/[CH:3]=C(/P)[NH:4][S:1][CH2:2]C1NS1 (addition): broken C3–H5; formed S1–N4, C2–H5; activation energy 27 ± 1 kcal/mol, ΔE -11 ± 1 kcal/mol

C#C[C@@H](Br)[C:1]#C[C@@H:2](C)[CH2:3][CH3:4] → C#CC(Br)[CH:1]=C=[CH:2]C.[CH2:3]=[CH2:4] (loss of ethylene): broken C2–C3, C4–H5; formed C1–H5; activation energy 58 ± 1 kcal/mol, ΔE +24 ± 1 kcal/mol

CC1(N)[NH:1][C:2]12C[BH:4][CH2:3]2 → CC1(N)[NH:1][BH:4]C[C:2]1=[CH2:3] (rearrangement): broken N1–C2, C3–B4; formed N1–B4; activation energy 11 ± 1 kcal/mol, ΔE -67 ± 1 kcal/mol

C[C:1]1(N)N[C:2]12C[BH:3][CH2:4]2 → C[C:1]1(N)N[C:2](=[CH2:4])C[BH:3]1 (rearrangement): broken C1–C2, B3–C4; formed C1–B3; activation energy 13 ± 1 kcal/mol, ΔE -28 ± 1 kcal/mol

N[C:2]1([CH3:1])C2(CBC2)[NH:3]1 → N[C:2](C1([NH2:3])CBC1)=[CH2:1] (rearrangement): broken C1–H4, C2–N3; formed N3–H4; activation energy 52 ± 1 kcal/mol, ΔE -13 ± 1 kcal/mol

C[C:1]1([NH2:2])C2(CBC2)[NH:3]1 → C[C:1](C1([NH2:3])CBC1)=[NH:2] (rearrangement): broken C1–N3, N2–H4; formed N3–H4; activation energy 57 ± 1 kcal/mol, ΔE -16 ± 1 kcal/mol

C[C:1]1([NH2:2])C2(CBC2)[NH:3]1 → C[C:1]1=[N:3]C12CBC2.[NH3:2] (loss of ammonia): broken C1–N2, N3–H4; formed N2–H4; activation energy 58 ± 1 kcal/mol, ΔE +22 ± 1 kcal/mol

C=CC[C:1](C=C)([NH2:2])[S:3]C → C=CC[C:1](C=C)=[NH:2].C[SH:3] (loss of methanethiol): broken C1–S3, N2–H4; formed S3–H4; activation energy 43 ± 1 kcal/mol, ΔE +16 ± 1 kcal/mol

C=C[C:3](SC)([CH2:2]C=[CH2:1])[NH2:4] → C([CH3:1])=[CH2:2].C=C[C:3](SC)=[NH:4] (loss of propene): broken C2–C3, N4–H5; formed C1–H5; activation energy 50 ± 1 kcal/mol, ΔE +13 ± 1 kcal/mol

CSC(N)(CC=[CH2:1])[CH:2]=[CH2:3] → CS[C@]1(N)CC=[CH:1][C@@H:2]1[CH3:3] (rearrangement): broken C1–H4; formed C1–C2, C3–H4; activation energy 97 ± 1 kcal/mol, ΔE -18 ± 1 kcal/mol

S=[C:1]1[C@H:2]2CN[C@@H:3]1[O:4]2 → S=[C:1]=[CH:2]CN[CH:3]=[O:4] (rearrangement): broken C1–C3, C2–O4; activation energy 33 ± 2 kcal/mol, ΔE -30 ± 1 kcal/mol

S=C1[C@@H]2N[CH2:2][C@H:1]1O2 → [S-]C1=[CH:1]OC1[NH+]=[CH2:2] (ring opening): broken C1–C2; activation energy 46 ± 2 kcal/mol, ΔE +35 ± 1 kcal/mol

C1[C@H]2O[C@H]([C:2]2=[S:1])[NH:3]1 → C1[C@H]2O[C@@H]3[C@@:2]2([SH:1])[N:3]13 (rearrangement): broken N3–H4; formed S1–H4, C2–N3; activation energy 64 ± 1 kcal/mol, ΔE +29 ± 1 kcal/mol

S=[C:1]1[C@@H]2CN[C@H:2]1O2 → S=[CH:1]C1CN[C:2]O1 (rearrangement): broken C1–C2, C2–H3; formed C1–H3; activation energy 108 ± 2 kcal/mol, ΔE -2 ± 1 kcal/mol

O[C@@H]1[C@@H]2CO[C@H:2]([CH2:1]1)[O:3]C2 → O[C@@H]1[C@@H](C[OH:3])CO[CH:2]=[CH:1]1 (rearrangement): broken C1–H4, C2–O3; formed O3–H4; activation energy 68 ± 1 kcal/mol, ΔE +8 ± 1 kcal/mol

O[C@H]1C[C@H:1]2OC[C@@H]1[CH2:3][O:2]2 → O[C@H]1C[CH2:1]OC[C@@H]1[CH:3]=[O:2] (rearrangement): broken C1–O2, C3–H4; formed C1–H4; activation energy 85 ± 2 kcal/mol, ΔE +1 ± 1 kcal/mol

C1O[C@H]2OC[C@@H]1[C@@H:2]([OH:1])[CH2:3]2 → C1O[C@H]([CH3:3])OC[C@@H]1[CH:2]=[O:1] (rearrangement): broken O1–H4, C2–C3; formed C3–H4; activation energy 86 ± 1 kcal/mol, ΔE +3 ± 1 kcal/mol

O[C@H:1]1C[C@H]2OC[C@@H:3]1[CH2:2]O2 → O[CH2:1]CC1OC[CH:3]=[CH:2]O1 (rearrangement): broken C1–C3, C2–H4; formed C1–H4; activation energy 88 ± 2 kcal/mol, ΔE +10 ± 1 kcal/mol

C1[C@H]2OC[C@H:3](CO2)[C@H:2]1[OH:1] → C(C1OC[CH2:3]CO1)[CH:2]=[O:1] (rearrangement): broken O1–H4, C2–C3; formed C3–H4; activation energy 89 ± 1 kcal/mol, ΔE +3 ± 1 kcal/mol

O[C@H]1C[C@@H:1]2OC[C@H]1[CH2:2][O:3]2 → O[C@H]1C[CH2:1]OC[C@H]1[CH:2]=[O:3] (rearrangement): broken C1–O3, C2–H4; formed C1–H4; activation energy 91 ± 2 kcal/mol, ΔE -1 ± 1 kcal/mol

C/C(=[C:1](/C)F)[CH:2]1C[CH2:3]1 → CC1=[CH:2]C[CH2:3][C:1]1(C)F ([1,3] shift of a group): broken C2–C3; formed C1–C3; activation energy 56 ± 2 kcal/mol, ΔE -28 ± 1 kcal/mol

C/C(=[C:1](/C)F)[CH:2]1[CH2:3][CH2:4]1 → C/C([CH:1](C)F)=[CH:2]/[CH:3]=[CH2:4] (rearrangement): broken C2–C4, C3–H5; formed C1–H5; activation energy 58 ± 2 kcal/mol, ΔE -8 ± 1 kcal/mol

C/C(=C(\F)[CH3:1])[CH:2]1C[CH2:3]1 → C/C(C(F)=[CH2:1])=[CH:2]/C[CH3:3] (rearrangement): broken C1–H4, C2–C3; formed C3–H4; activation energy 60 ± 2 kcal/mol, ΔE -6 ± 1 kcal/mol

C/C(=C(\F)[CH3:1])[CH:2]1C[CH2:3]1 → C/C(C(F)=[CH2:1])=[CH:2]\C[CH3:3] (rearrangement): broken C1–H4, C2–C3; formed C3–H4; activation energy 66 ± 1 kcal/mol, ΔE -8 ± 1 kcal/mol

C/C(C1CC1)=[C:2](/[CH3:1])[F:3] → CC(C1CC1)=[C:2]=[CH2:1].[FH:3] (loss of hydrogen fluoride): broken C1–H4, C2–F3; formed F3–H4; activation energy 70 ± 1 kcal/mol, ΔE +27 ± 1 kcal/mol